Computed reactions, easiest found (gas phase, electronic energies; reactants and products apart; closed-shell steps only; from a machine-learned potential, ±0.6 kcal/mol)

Reactant: CC(C)[Si](C)(O)SCF
Product: C=S.CC(C)[Si](C)(O)F
Barrier: 35.0 kcal/mol
Reaction energy: -6.8 kcal/mol

Reactant: CC(C)[Si](C)(O)SCF
Product: CC(C)[Si](C)([O-])[SH+]CF
Barrier: 53.5 kcal/mol
Reaction energy: 45.8 kcal/mol

Reactant: CC(C)[Si](C)(O)SCF
Product: C.CC(C)[Si](=O)SCF
Barrier: 66.6 kcal/mol
Reaction energy: 38.3 kcal/mol

Reactant: CC(C)[Si](C)(O)SCF
Product: CCC.C[Si](=O)SCF
Barrier: 67.2 kcal/mol
Reaction energy: 37.2 kcal/mol

Reactant: CC(C)[Si](C)(O)SCF
Product: CC(C)[SiH](C)O.FC=S
Barrier: 71.8 kcal/mol
Reaction energy: 44.8 kcal/mol

Reactant: CC(C)[Si](C)(O)SCF
Product: C=[Si](O)C(C)C.FCS
Barrier: 79.1 kcal/mol
Reaction energy: 72.2 kcal/mol

Reactant: CC(C)[Si](C)(O)SCF
Product: CC(SCF)[Si](C)(C)O
Barrier: 83.5 kcal/mol
Reaction energy: 12.9 kcal/mol

* * *

Reactant: O=NC1=NCCC1
Product: [O-]/N=C1\CCC=[NH+]1
Barrier: 62.6 kcal/mol
Reaction energy: 12.9 kcal/mol

Reactant: O=NC1=NCCC1
Product: O/N=C1\CCC=N1
Barrier: 76.7 kcal/mol
Reaction energy: -20.8 kcal/mol

* * *

Reactant: O=c1o[nH]cc1O.ON1OCCO1
Product: OC1=CNOC1(O)ON1OCCO1
Barrier: 33.7 kcal/mol
Reaction energy: 7.4 kcal/mol